Calculated reactions, lowest barriers found (electronic energies, gas phase; products apart)

Start: C=CC/C(=N/O)C(N)=O
→ C=CC/C(=N/O)C(=N)O: reaction energy +13.0 ± 0.6 kcal/mol, barrier 46.4 ± 0.6 kcal/mol
→ C=CCC#N.N=C=O.O: reaction energy -15.3 ± 0.6 kcal/mol, barrier 51.5 ± 0.6 kcal/mol
→ C=CCC(=C=O)N=O.N: reaction energy +48.0 ± 0.6 kcal/mol, barrier 52.6 ± 0.6 kcal/mol
→ C[C@H]1C[C@]1(N=O)C(N)=O: reaction energy +14.9 ± 0.6 kcal/mol, barrier 60.4 ± 0.6 kcal/mol
→ C[C@H]1C[C@@]1(N=O)C(N)=O: reaction energy +14.9 ± 0.6 kcal/mol, barrier 65.4 ± 0.6 kcal/mol
→ N=C1OCCC/C1=N/O: reaction energy +2.3 ± 0.6 kcal/mol, barrier 73.4 ± 0.6 kcal/mol
→ C=CC/C=N/O.N=C=O: reaction energy +16.9 ± 0.6 kcal/mol, barrier 83.6 ± 0.6 kcal/mol
→ O=C1NCCC/C1=N/O: reaction energy -15.9 ± 0.6 kcal/mol, barrier 83.6 ± 0.6 kcal/mol
Start: C=CC/C(=N/O)c1ccc(Cl)cc1
→ C=CC/C(N=O)=C1\C=CC(Cl)=CC1: reaction energy +40.8 ± 2.2 kcal/mol, barrier 50.8 ± 0.9 kcal/mol
→ C=CCC1C=C(Cl)C=CC1=C=NO: reaction energy +46.6 ± 0.9 kcal/mol, barrier 62.4 ± 0.9 kcal/mol
→ C[C@H]1C[C@]1(N=O)c1ccc(Cl)cc1: reaction energy +17.8 ± 0.9 kcal/mol, barrier 65.2 ± 0.9 kcal/mol
→ C=C1C/C(=N/O)C2=CCC(Cl)=CC12: reaction energy +13.8 ± 0.9 kcal/mol, barrier 90.2 ± 0.9 kcal/mol